Computed reactant, transition state and product (electronic energies, gas phase; from a machine-learned potential, ±0.7 kcal/mol)

CC(C)N1[C@H](O)[C@]1(N)C#N → CC(C)N(C=O)C(N)=C=N

Reactant (Å):
C 2.0 -0.0 -0.5
C 0.6 0.2 -0.9
C 0.4 1.5 -1.7
N -0.2 0.4 0.3
C -1.6 0.2 0.3
O -2.5 1.1 0.8
C -0.7 -0.8 1.0
N -0.5 -2.1 0.5
C -0.7 -0.6 2.5
N -0.6 -0.5 3.6
H 2.7 -0.2 -1.4
H 2.4 0.8 0.1
H 2.1 -0.9 0.1
H 0.2 -0.6 -1.5
H 0.8 2.3 -1.2
H -0.6 1.7 -2.0
H 1.0 1.4 -2.7
H -2.0 -0.3 -0.6
H -2.0 1.6 1.4
H -1.3 -2.7 0.7
H 0.3 -2.5 1.0

Transition state (Å), 42.2 kcal/mol above it:
C 2.0 -0.1 -0.6
C 0.6 0.2 -0.9
C 0.5 1.5 -1.7
N -0.2 0.4 0.3
C -1.6 0.4 0.3
O -2.3 1.2 1.0
C -0.5 -0.8 1.1
N -0.4 -2.1 0.5
C -0.8 -0.5 2.4
N -1.5 0.2 3.1
H 2.6 -0.2 -1.5
H 2.5 0.7 -0.0
H 2.1 -1.0 -0.0
H 0.2 -0.6 -1.5
H 0.9 2.3 -1.1
H -0.6 1.8 -1.9
H 1.0 1.5 -2.6
H -2.1 -0.2 -0.5
H -2.2 0.7 2.3
H -1.0 -2.8 0.9
H 0.5 -2.5 0.4

Product (Å), at 1.4 kcal/mol:
C 1.9 0.5 -0.3
C 0.6 0.1 -1.0
C 0.3 0.8 -2.2
N -0.5 0.1 0.0
C -1.2 1.3 0.3
O -2.0 1.4 1.2
C -0.6 -1.0 0.9
N -0.8 -2.2 0.3
C -0.6 -0.8 2.2
N -0.5 -0.6 3.4
H 2.7 0.3 -1.0
H 1.8 1.6 -0.1
H 2.1 -0.0 0.6
H 0.6 -1.0 -1.2
H 0.3 1.9 -2.1
H -0.7 0.6 -2.6
H 1.0 0.6 -3.0
H -1.0 2.0 -0.5
H -1.4 -0.3 3.9
H -1.8 -2.5 0.2
H -0.4 -3.0 0.9

Changing bonds at start, saddle and product (Å; atoms numbered as listed): C5–C7 1.50, 1.84, 2.41; O6–H19 0.96, 1.39, 3.27; N10–H19 3.29, 1.18, 1.02